Isomers, calculated energies in kcal/mol (electronic energies, gas phase; best shapes found; ±0.6 kcal/mol)

| isomer | energy |
|---|---|
| Nc1ccc(C2=CC=CCO2)cc1 | 0.0 |
| C=C/C=C\C(=O)c1ccc(N)cc1 | 0.5 |
| NC1=C[C@@H]2C[C@@H]3C=CC(=C2C=C1)O3 | 54.4 |

---

| isomer | energy |
|---|---|
| N#CC1C=CCC1=O | 0.0 |
| N#CC1=COCC=C1 | 11.6 |
| C=C/C=C(/C#N)C=O | 16.6 |
| C/C=C\C(=C=O)C#N | 17.8 |
| N#C[C@@]12C=CC[C@@H]1O2 | 25.7 |
| N#CC1(C=O)C=CC1 | 30.0 |

---

| isomer | energy |
|---|---|
| O=C1CC=CC1OC(F)(F)F | 0.0 |
| C=C/C=C(\C=O)OC(F)(F)F | 17.1 |
| FC(F)(F)O[C@@]12C=CC[C@@H]1O2 | 21.9 |
| C/C=C\C(=C=O)OC(F)(F)F | 26.5 |
| O=CC1(OC(F)(F)F)C=CC1 | 28.5 |
| C=C=C/C(=C\O)OC(F)(F)F | 36.9 |

---

| isomer | energy |
|---|---|
| CCC1(S)CON=C1C | 0.0 |
| CCC1CO[N+]([S-])=C1C | 17.8 |
| CCC1=C(C)N(S)OC1 | 24.9 |

---

| isomer | energy |
|---|---|
| O=C1CC=CC1Cl | 0.0 |
| ClC1=COCC=C1 | 17.2 |
| C=C/C=C(/Cl)C=O | 17.5 |
| C/C=C\C(Cl)=C=O | 25.0 |
| O=CC1(Cl)C=CC1 | 28.6 |
| C=C=C/C(Cl)=C\O | 37.9 |

---

| isomer | energy |
|---|---|
| CC/C(=N\N)N(C)C(C)Cl | 0.0 |
| CC[C@@H](N=N)N(C)[C@H](C)Cl | 9.6 |
| CC[NH2+]/N=[C-]/N(C)C(C)Cl | 46.9 |

---

| isomer | energy |
|---|---|
| C=C1SC(C)=C1Cl | 0.0 |
| C=C1CC(S)=C1Cl | 6.6 |
| C=CC1(Cl)SC1=C | 12.5 |
| C#C/C(Cl)=C(\C)S | 14.7 |
| C#C/C(Cl)=C(/C)S | 15.2 |
| C=C=C(Cl)C(=C)S | 17.9 |

---

| isomer | energy |
|---|---|
| C=C1CNC(N)N1C | 0.0 |
| C=C(CNC=N)NC | 3.9 |
| C=C(CN)N(C)C=N | 5.4 |
| CN(C=N)C1(C)CN1 | 15.8 |
| CN(C=N)[C@@H]1C[C@@H]1N | 16.2 |

---

| isomer | energy |
|---|---|
| C/C=C\C([SiH3])=C=O | 0.0 |
| [SiH3]C1=COCC=C1 | 2.5 |
| C=C/C=C(/[SiH3])C=O | 4.6 |
| [SiH3]C1=CO[C@@H]2C[C@H]12 | 12.6 |
| [SiH3][C@@]12C=CC[C@@H]1O2 | 15.5 |
| O=CC1([SiH3])C=CC1 | 18.5 |
| C=C=C/C([SiH3])=C\O | 22.8 |

---

| isomer | energy |
|---|---|
| C=C(ON)/C(C)=N/[SiH2]O | 0.0 |
| C=C(ON)/C(C)=[NH+]\[SiH2][O-] | 21.6 |
| C=C(ON)/C(C)=N/O[SiH3] | 57.4 |
| C/C(ON)=C(/C)N1O[SiH2]1 | 68.7 |